Calculated relative energies of isomers, eV (electronic energies, gas phase; best shapes found)

| isomer | energy |
|---|---|
| COC1(N(C)Cl)CC1 | 0.00 |
| C=CC(Cl)N(C)OC | 0.06 ± 0.02 |
| CON(C)C1(Cl)CC1 | 0.30 ± 0.02 |
| CO[NH+](C)C1(Cl)[CH-]C1 | 3.42 ± 0.03 |

| isomer | energy |
|---|---|
| C=C1N=CCC1C | 0.00 |
| C=C=N/C=C/CC | 1.19 ± 0.02 |
| C=CN=C=CCC | 1.28 ± 0.02 |
| C=C=N[C@H]1C[C@@H]1C | 1.52 ± 0.02 |
| C#C/N=C\CCC | 1.67 ± 0.02 |

| isomer | energy |
|---|---|
| CC1(Cl)C=C(N)OC1 | 0.00 |
| CC1=CC(N)(Cl)OC1 | 0.09 ± 0.02 |
| C/C(=C/C(=N)Cl)CO | 0.41 ± 0.02 |

| isomer | energy |
|---|---|
| O=CCC1N=COCS1 | 0.00 |
| O/C=C\C1N=COCS1 | 0.13 ± 0.03 |
| O=CC1=NCOCSC1 | 0.30 ± 0.03 |
| O=C[C@H]1[C@H]2SCOCN12 | 1.22 ± 0.03 |
| O/C=C1\C2SCOCN12 | 2.02 ± 0.03 |
| C=[N+]1[C@H]2[C@@H]([O-])OCS[C@H]21 | 3.24 ± 0.03 |

| isomer | energy |
|---|---|
| N[C@H](O)C[C@@]1([SiH3])CC=NC1 | 0.00 |
| N[C@H]1C[C@@]2([SiH3])CCN(C2)O1 | 1.46 ± 0.03 |
| CC1([SiH3])CCN(OC=N)C1 | 1.55 ± 0.03 |
| CCN1CC(=[SiH2])CC(N)O1 | 2.48 ± 0.03 |

| isomer | energy |
|---|---|
| C[SiH](F)C1=C(C(=O)Br)C1 | 0.00 |
| C[SiH]1CC(C(=O)Br)=C1F | 0.87 ± 0.03 |
| C=C(C(=O)Br)/C(F)=[SiH]\C | 2.14 ± 0.03 |
| C[Si]1=C(F)/C(=C(\O)Br)C1 | 2.63 ± 0.03 |

| isomer | energy |
|---|---|
| CC(C)/C(N)=N/CO | 0.00 |
| CCC(=N)N(C)CO | 0.21 ± 0.02 |
| C[C@H]1OCN(C)[C@H]1N | 0.58 ± 0.02 |
| C/C=C(/N)N(C)CO | 0.84 ± 0.02 |
| C/C=C(/[NH-])[NH+](C)CO | 2.18 ± 0.02 |

| isomer | energy |
|---|---|
| COC(=O)CC(C)=O | 0.00 |
| C=C(C)OC(=O)OC | 0.46 ± 0.01 |
| C=C1CC(O)(OC)O1 | 1.54 ± 0.01 |

| isomer | energy |
|---|---|
| Cc1cc(F)c(C)s1 | 0.00 |
| CC#C/C(F)=C(/C)S | 1.97 ± 0.02 |
| CC#CC(F)C(C)=S | 2.11 ± 0.02 |
| C=C(S)C(F)C#CC | 2.26 ± 0.02 |
| CC1=C=C(F)C(C)S1 | 2.70 ± 0.03 |
| CC1=C=CC(C)(F)S1 | 3.04 ± 0.09 |
| C=C=C1[C@H](F)[C@@]1(C)S | 3.05 ± 0.02 |

| isomer | energy |
|---|---|
| C[C@H]1SC[C@](C)(F)[C@@H]1O | 0.00 |
| C[C@H](O)[C@@H]1SC[C@]1(C)F | 0.68 ± 0.03 |
| C=C(F)CSCC(C)O | 1.05 ± 0.03 |